Isomers by computed energy, kcal/mol (gas phase, no zero-point energy; best shapes found; from a machine-learned potential, ±0.6 kcal/mol)

| isomer | energy |
|---|---|
| C=C1CCCB(O)O1 | 0.0 |
| C=C1CCB(CO)O1 | 47.6 |
| CC(=O)CCB1CO1 | 63.1 |
| C=C=CCB(O)CO | 67.6 |
| C#CCCB(O)CO | 72.0 |
| C=C(O)CCB1CO1 | 76.3 |